Calculated barriers (electronic energies, gas phase; relative to separate molecules; closed-shell steps only; from a machine-learned potential, ±0.9 kcal/mol)

Start: C=C(C)C(S)S.CC1(O)CCS1

| product | barrier (kcal/mol) |
|---|---|
| C[C@H](CO[C@@]1(C)CCS1)C(S)S | 58.7 |
| C[C@H](C[C@H]1CS[C@@]1(C)O)C(S)S | 90.3 |